Calculated start, saddle point and product (gas phase, no zero-point energy; machine-learned potential, ±0.6 kcal/mol)

C=C1/C(=C(\C)N)C1Br → C=C(N)C1=C(C)C1Br ([1,5] hydrogen shift)

Start (Å)
C 0.65 -0.21 2.63
C 0.03 -0.49 1.49
C -0.17 -0.38 0.10
C 0.08 0.17 -1.09
C 1.21 1.13 -1.31
N -0.66 -0.15 -2.20
C -1.09 -1.23 0.86
Br -2.92 -0.62 1.15
H 1.51 0.44 2.66
H 0.28 -0.61 3.57
H 0.83 2.09 -1.66
H 1.90 0.74 -2.06
H 1.75 1.29 -0.38
H -1.56 -0.58 -2.02
H -0.70 0.54 -2.93
H -1.08 -2.31 0.79

Saddle point (Å), 42 kcal/mol above the start
C 0.83 0.19 1.76
C 0.31 -0.90 1.04
C 0.09 -1.07 -0.29
C 0.11 0.02 -1.16
C 1.00 1.06 -0.80
N -0.89 0.19 -2.08
C -0.90 -1.64 0.65
Br -2.65 -0.78 0.86
H 1.91 0.28 1.75
H 0.38 0.44 2.71
H 0.90 2.01 -1.32
H 2.03 0.78 -0.61
H 0.72 1.07 0.62
H -1.77 -0.26 -1.87
H -0.98 1.11 -2.47
H -1.03 -2.70 0.81

Product (Å), -1 kcal/mol from the start
C 0.89 -0.04 2.38
C 0.19 -0.43 1.15
C -0.08 -0.30 -0.13
C 0.06 0.34 -1.42
C 1.06 1.20 -1.67
N -0.90 -0.07 -2.35
C -0.89 -1.26 0.61
Br -2.77 -0.79 1.04
H 1.42 -0.90 2.80
H 0.16 0.30 3.11
H 1.16 1.69 -2.63
H 1.79 1.42 -0.91
H 1.61 0.76 2.19
H -1.79 -0.31 -1.94
H -1.00 0.54 -3.14
H -0.86 -2.34 0.49

Changing bonds at start, saddle and product (Å; atoms numbered as listed): C5-H13 1.09, 1.45, 3.93; C1-H13 3.54, 1.44, 1.09